Isomers by computed energy, kJ/mol (gas phase, no zero-point energy; best shapes found; ±2 kJ/mol)

C=NC(O)(Br)CC < CCC(=O)N(C)Br < CCC1(Br)ON1C
0, 17, 180

CC(Cl)C(=O)C#N < C/C(Cl)=C(\O)C#N < C=C(Cl)C(O)=C=N < C/C(Cl)=C(\[O-])C#[NH+]
0, 17, 143, 200